Calculated reactions and barriers (electronic energies, gas phase; relative to separate molecules; ±1.4 kJ/mol)

CC(C=[CH2:4])=[CH2:3].C[CH:2]=[CH2:1]>>CC1=C[CH2:4][CH2:1][CH:2](C)[CH2:3]1
formed C1–C4, C2–C3
activation energy 104 kJ/mol; ΔE = -184 kJ/mol

CC(C=[CH2:4])=[CH2:3].C[CH:2]=[CH2:1]>>CC1=C[CH2:4][CH:2](C)[CH2:1][CH2:3]1
formed C1–C3, C2–C4
activation energy 106 kJ/mol; ΔE = -184 kJ/mol